Computed reactions and their energies (electronic energies, gas phase; reactants and products apart; closed-shell steps only)

From CSC1COC1.SC1C=CN1
1. CSC1COC1.SC1CC=N1; energy change -33 ± 3 kJ/mol

* * *

From N#CCCP(=O)(O)O
1. N#CCCP(=O)([O-])[OH2+]; energy change +124 ± 2 kJ/mol
2. N=C1CCP(=O)(O)O1; energy change +15 ± 2 kJ/mol
3. N#CC1CP1(O)(O)O; energy change +219 ± 2 kJ/mol
4. N#CCC=P(O)(O)O; energy change +173 ± 2 kJ/mol

* * *

From O=C=NN(C[SiH3])CCl
1. N#CO.[SiH3]/C=N/CCl; energy change +56 ± 2 kJ/mol
2. N#CO.[SiH3]/C=N\CCl; energy change +54 ± 2 kJ/mol
3. O=CN1[SiH2]CN1CCl; energy change -69 ± 2 kJ/mol
4. N#CO.[SiH3]C/N=C\Cl; energy change +20 ± 2 kJ/mol
5. N=C=O.[SiH3]C/N=C/Cl; energy change -55 ± 2 kJ/mol
6. N=C=O.[SiH3]/C=N/CCl; energy change -47 ± 2 kJ/mol
7. C=[SiH2].O=C/N=N/CCl; energy change +214 ± 2 kJ/mol
8. O=C=NC(Cl)NC[SiH3]; energy change -116 ± 2 kJ/mol

* * *

From NC/N=C/N1CS1
1. NC/N=C/N=C/S; energy change -75 ± 2 kJ/mol
2. C=S=N/C=N/CN; energy change +34 ± 2 kJ/mol
3. NCN[CH-][N+]1=CS1; energy change +199 ± 2 kJ/mol

* * *

From CCN(CN)C(=O)Br
1. Br.CCN1CNC1=O; energy change +84 ± 2 kJ/mol
2. C=N.CC/N=C(\O)Br; energy change +181 ± 2 kJ/mol
3. CC/N=C(\Br)OCN; energy change +68 ± 2 kJ/mol
4. CCN1CNC1(O)Br; energy change +115 ± 2 kJ/mol
5. C=C.NC/N=C(\O)Br; energy change +168 ± 2 kJ/mol
6. CCBr.NCN=C=O; energy change +59 ± 2 kJ/mol
7. C=C.NCNC(=O)Br; energy change +86 ± 2 kJ/mol

* * *

From O=NC(=S)C1(F)CN1
1. C=[NH+]/C(F)=C(\[S-])N=O; energy change +3 ± 9 kJ/mol
2. FC1=NC1.ON=C=S; energy change +70 ± 9 kJ/mol
3. F.O=NC(=S)C1=NC1; energy change +93 ± 9 kJ/mol

* * *

From CC=C=N/C(C)=N\C
1. C/N=C(/C)C(C)C#N; energy change -100 ± 2 kJ/mol

* * *

From CC#C[C@H](C)[C@H](C)Cl
1. CC#C/C(C)=C\C.Cl; energy change +63 ± 2 kJ/mol
2. C=CC(C)C#CC.Cl; energy change +92 ± 2 kJ/mol
3. C=CCl.CC=C=CC; energy change +129 ± 2 kJ/mol
4. CC#CC(Cl)C(C)C; energy change +11 ± 2 kJ/mol

* * *

From C=C(C)/C=C(\C)C(=C)C
1. C=C(C)C(=C)C=C(C)C; energy change -10 ± 2 kJ/mol
2. C.C=C=CC(=C)C(=C)C; energy change +136 ± 2 kJ/mol

* * *

From N=CC1(F)OC=CO1
1. F.N=C=C1OC=CO1; energy change +185 ± 2 kJ/mol
2. N=C[C@]1(F)O[C@@H]1C=O; energy change +62 ± 2 kJ/mol
3. O=CC1NC=C(F)O1; energy change +36 ± 2 kJ/mol
4. N=C=C(F)OCC=O; energy change +145 ± 2 kJ/mol
5. F[C@]12O[C@H]3[C@H](N[C@H]31)O2; energy change +117 ± 2 kJ/mol

* * *

From C/C=C1\CCC(=S)SC1Cl
1. CC1SC(=S)CC/C1=C/Cl; energy change -1 ± 3 kJ/mol
2. C=C1S[C@H](C)C(=C)[C@@H](Cl)S1; energy change +41 ± 3 kJ/mol
3. C/C=C1\CC=C(S)SC1Cl; energy change +22 ± 3 kJ/mol
4. C/C=C(\CCC=S)C(=S)Cl; energy change +80 ± 3 kJ/mol
5. C/C=C(\CC=C=S)C(S)Cl; energy change +124 ± 3 kJ/mol

* * *

From C/C=C(/C)SN.C1=NOOCO1
1. C=C(SN)[C@H](C)[C@@H]1NOOCO1; energy change -32 ± 4 kJ/mol